Calculated relative energies of isomers, kcal/mol (gas phase, electronic energies; best shapes found; from a machine-learned potential, ±0.6 kcal/mol)

CC1OCCN1C=N  0.0
CC1NC=NCCO1  2.0
C/C=N/C=N\CCO  11.7
C=COCCNC=N  13.3
CCOC/C=N\C=N  21.9
C=N/C=N\C(C)OC  23.9
CC1N[C]NCCO1  27.1

FCCc1cccs1  0.0
FC/C=C1/C=CCS1  15.4
FC/C=C1\C=CCS1  16.6
F[C@H]1C[C@@]12C=CCS2  31.3
C=C=CC(=S)CCF  44.8

C=C1C=C[C@H](F)[C@@]1(O)Cl  0.0
C=C=CCC(F)C(=O)Cl  17.8
C=CC(=C)O/C(Cl)=C/F  32.4
C=C=CC/C(F)=C(\O)Cl  36.9
O[C@]1(Cl)CC#CC[C@@H]1F  50.7

C=C=CC(N)N(N=C)C(C)=O  0.0
C=NN1C(=C)OC(=C)CC1N  0.2
CC(=O)N1NCCC#CC1N  11.2
C=C=[C-]C([NH3+])N(N=C)C(C)=O  61.2

F/C=C1/C(F)COC1(F)F  0.0
C#CC(F)COC(F)(F)F  19.5
FC=C=CCOC(F)(F)F  21.2
FC1=CC1COC(F)(F)F  40.5

CC(C)(C)CC(=O)O/C=N\[SiH3]  0.0
CC(C)(C)CC(=O)O/N=C/[SiH3]  47.2
CC(C)(C)CC(=O)ONC=[SiH2]  72.7